Isomers by computed energy, kcal/mol (gas phase, no zero-point energy; best shapes found; machine-learned potential, ±0.6 kcal/mol)

CC#CC(=C=S)CC < C/C=C1\C(=S)\C1=C\C < C=C=C1C(S)=C1CC
0.0, 13.1, 34.3

C=C[C@](C#N)(CC)[C@@H](C)O < CCC1(C#N)[C@@H](C)O[C@@H]1C < C=COC(C)C(=C=N)CC
0.0, 1.6, 30.0

C=C1CCC(Cl)CC1 < C=C1CCC(CCl)C1 < C=C(C)CCC(=C)Cl
0.0, 7.2, 21.2

C=C(Br)C(C)(N)F < C/C(N)=C(/Br)CF < C[C@@]1(Br)C[C@]1(N)F < C[C@@]1(F)N[C@@]1(C)Br
0.0, 2.2, 11.6, 11.8